Computed reactions, easiest found (gas phase, electronic energies; ±0.05 eV)

Reactant: Nc1ccc(/C=C\OCc2ccco2)cc1
Product: C=C1OC=C[C@@H]1[C@@H](C=O)c1ccc(N)cc1
Reaction energy: 0.02 eV
Barrier: 1.29 eV